Computed reactions and their energies (electronic energies, gas phase; products apart; closed-shell steps only; machine-learned potential, ±0.9 kcal/mol)

Reactant: N#CCCC(=O)NCOc1ccccc1
Product: C=NC(=O)CCC#N.Oc1ccccc1
Reaction energy: 26.6 kcal/mol

Reactant: N#CCCC(=O)NCOc1ccccc1
Product: C=NC(=O)CCC#N.O=C1C=CC=CC1
Reaction energy: 45.4 kcal/mol

Reactant: N#CCCC(=O)NCOc1ccccc1
Product: N=C=CCC(=O)NCOc1ccccc1
Reaction energy: 28.2 kcal/mol


Reactant: CC(=S)C(=C\O)/C(=C/N)CCl
Product: C/C(S)=C(C=O)\C(=C\N)CCl
Reaction energy: 2.4 kcal/mol

Reactant: CC(=S)C(=C\O)/C(=C/N)CCl
Product: CC(=S)C1=C(CCl)[C@@H](N)[C@@H]1O
Reaction energy: 19.0 kcal/mol

Reactant: CC(=S)C(=C\O)/C(=C/N)CCl
Product: C/C(S)=C(C=O)/C(=C/N)CCl
Reaction energy: 2.7 kcal/mol